Loss of acetone: 5 computed examples (electronic energies, gas phase; products apart; closed-shell steps only; ±0.6 kcal/mol)

(reaction energy, barrier; kcal/mol)
CC(C)(O)CC(C)(Br)C=C=N → CC(C)(Br)C=C=N.CC(C)=O: +7, 85
CC(C)(F)OC1=CC1 → CC(C)=O.FC1=CC1: +17, 72
C=C(C)OCC=N → C=C=N.CC(C)=O: +7, 62
CC(C)(O)C(=O)C#CN → CC(C)=O.NC=C=C=O: +4, 40
CC(C)=C=C(N)OC(C)C → CC(C)=O.CC(C)C#CN: +10, 50